[R]NC(=O)NCN: calculated barriers for 8 substituents R (gas phase, no zero-point energy; products apart; closed-shell steps only; lowest routes found; ±0.6 kcal/mol)

R = chloromethyl: NCNC(=O)NCCl → NCCl.NCN=C=O

| R | barrier (kcal/mol) | reaction energy (kcal/mol) |
|---|---|---|
| methylsulfinyl | 52.5 | 18.4 |
| H | 53.6 | 22.6 |
| chloromethyl | 53.7 | 22.0 |
| cyano | 54.3 | 17.7 |
| 2-furyl | 54.6 | 22.8 |
| fluoromethyl | 55.4 | 22.5 |
| difluoromethyl | 57.3 | 21.6 |
| methylsulfonyl | 57.4 | 19.6 |